Computed activation energies (gas phase, no zero-point energy; closed-shell steps only; from a machine-learned potential, ±3 kJ/mol)

{"reactant": "CCSCC(CC)CBr", "reactions_kj_mol": [{"product": "C=C(CC)CBr.CCS", "barrier": 305}]}